Computed reactions, easiest found (electronic energies, gas phase; reactants and products apart; closed-shell steps only; machine-learned potential)

{
 "reactant": "C[C@H]1O[C@@H](Cl)O1.C[Si]1(C)CCC1",
 "reactions_kj_mol": [
  {
   "product": "CCC[Si](C)(C)[C@]1(Cl)O[C@@H](C)O1",
   "barrier": 242,
   "reaction_energy": -113,
   "error": 4
  },
  {
   "product": "C[C@@H]1CCC[Si](C)(C)O[C@H](Cl)O1",
   "barrier": 260,
   "reaction_energy": -309,
   "error": 4
  }
 ]
}

---

{
 "reactant": "C/C=C(/CCC)O/N=C(/C)N",
 "reactions_kj_mol": [
  {
   "product": "CCCC(=O)C(C)/N=C(/C)N",
   "barrier": 129,
   "reaction_energy": -181,
   "error": 9,
   "type": "[1,3] shift of a group"
  },
  {
   "product": "C/C=C/CCC.CC(=N)N=O",
   "barrier": 321,
   "reaction_energy": 166,
   "error": 9
  }
 ]
}

---

{
 "reactant": "CC/C=C\\C1(O)C=C1[SiH3]",
 "reactions_kj_mol": [
  {
   "product": "C=C([SiH3])C(=O)/C=C\\CC",
   "barrier": 146,
   "reaction_energy": -166,
   "error": 3
  },
  {
   "product": "C=CCC.O=C1C=C1[SiH3]",
   "barrier": 344,
   "reaction_energy": 44,
   "error": 3
  }
 ]
}